Loss of water, calculated barrier and reaction energy (gas phase, no zero-point energy; products apart, ions in contact; closed-shell steps only; machine-learned potential)

barrier, reaction energy in kcal/mol
COCC([O-])O | O.[O-]C1COC1 | 30.6 ± 0.2 | 3.3 ± 0.2
O=C(F)O/C=C\C(O)O | O.O=C/C=C\OC(=O)F | 46.6 ± 0.6 | 7.5 ± 0.6
CC(N)=C=CO | C#CC(C)=N.O | 46.7 ± 0.4 | 11.0 ± 0.4
CC/N=C(\C)C(C)NO | CC/N=C(\C)C(C)=N.O | 59.3 ± 0.6 | -30.2 ± 0.6
CO[C@@](C)(O)[C@@H](C)CN | C=C(OC)C(C)CN.O | 65.0 ± 0.6 | 20.1 ± 0.6
C/C(F)=C1\CC(O)SN1 | C/C(F)=C1\C=CSN1.O | 65.7 ± 0.6 | 9.0 ± 0.6
O=C1C(O)C=CCC1(O)O | O.O=C1C=CC=CC1(O)O | 67.3 ± 0.5 | 9.4 ± 0.4
COC/C(C)=C/C(C)O | C=C/C=C(\C)COC.O | 70.6 ± 0.4 | 10.5 ± 0.4
C[C@](N)(SCCl)[C@](C)(O)C#N | C=C(C#N)C(C)(N)SCCl.O | 70.8 ± 0.8 | 13.2 ± 0.8
C[C@@H](O)[C@H](C)N(C)C | C/C=C(/C)N(C)C.O | 77.8 ± 0.6 | 12.8 ± 0.6